Calculated reactions and barriers (gas phase, no zero-point energy; products apart; closed-shell steps only; machine-learned potential, ±0.6 kcal/mol)

reactant: COC(C(=O)[BH-:1](C)Cl)=[NH2+:2]
product: COC(C(=O)[B:1](C)Cl)=[NH:2].[H:3][H:4]
bonds: broken B1–H3, N2–H4; formed H3–H4
reaction energy: +3.4 kcal/mol
barrier: 16.2 kcal/mol

reactant: COC([C:2]([BH-:1](C)Cl)=[O:3])=[NH2+:4]
product: COC([CH:2]([B:1](C)Cl)[OH:3])=[NH:4]
bonds: broken B1–H5, N4–H6; formed C2–H5, O3–H6
reaction energy: -25.8 kcal/mol
barrier: 43.1 kcal/mol

reactant: CCOC(C)[C:1](=[NH:2])[NH2:3]
product: CCOC(C)[C:1]#[N:2].[NH3:3]
bonds: broken C1–N3, N2–H4; formed N3–H4
reaction energy: +12.5 kcal/mol
barrier: 67.2 kcal/mol

reactant: CCO[CH:1](C)C(N)=[NH:2]
product: CCO[C:1](C)=C(N)[NH2:2]
bonds: broken C1–H3; formed N2–H3
reaction energy: +11.6 kcal/mol
barrier: 68.1 kcal/mol

reactant: CCO[CH:1](C)[C:2](=N)[NH2:3]
product: CCO[C:1](C)=[C:2]=N.[NH3:3]
bonds: broken C1–H4, C2–N3; formed N3–H4
reaction energy: +41.2 kcal/mol
barrier: 84.8 kcal/mol